Easiest reactions found, calculated (gas phase, electronic energies; products apart; closed-shell steps only; from a machine-learned potential)

reaction, barrier, reaction energy (kcal/mol)
O=C(O)CC(F)Cc1ccncc1>>F.O=C(O)C/C=C/c1ccncc1  63.3 ± 0.9  +13.4 ± 0.9
O=C(O)CC(F)Cc1ccncc1>>OC1(O)C[C@H](F)C=C2C=CN=C[C@@H]21  72.7 ± 0.9  +33.0 ± 0.9
O=C(O)CC(F)Cc1ccncc1>>CC(F)Cc1ccncc1.O=C=O  78.8 ± 0.9  -5.5 ± 0.9
O=C(O)CC(F)Cc1ccncc1>>O=C(O)CC(F)CC1=C=CN=CC1  116.1 ± 0.9  +75.5 ± 0.9
FCCc1ccccc1>>C=Cc1ccccc1.F  61.4 ± 0.6  +11.1 ± 0.6
FCCc1ccccc1>>FC1CC12C=CCC=C2  93.3 ± 0.7  +42.4 ± 0.6
FCCc1ccccc1>>FCC=C1C=CCC=C1  101.3 ± 0.7  +28.9 ± 0.6
FCCc1ccccc1>>FCCC1=C=CC=CC1  106.6 ± 0.7  +75.8 ± 0.7
C#CCCC(F)CF>>C=C(F)CF.C=C=C  61.6 ± 0.6  +25.7 ± 0.6
C#CCCC(F)CF>>C#CCC/C=C\F.F  65.1 ± 0.6  +14.0 ± 0.6
C#CCCC(F)CF>>C#CCC/C=C/F.F  67.7 ± 0.6  +14.7 ± 0.6
C#CCCC(F)CF>>C#CCCC(=C)F.F  69.3 ± 0.6  +10.9 ± 0.6
CC(F)CC#N>>C/C=C/C#N.F  60.3 ± 0.4  +13.2 ± 0.4
CC(F)CC#N>>C=CCC#N.F  64.2 ± 0.4  +16.8 ± 0.4
CC(F)CC#N>>C=C=N.C=CF  75.5 ± 0.4  +54.1 ± 0.4
CC(F)CC#N>>C=CC.N#CF  85.4 ± 0.4  +49.3 ± 0.4
CC(F)CC#N>>CC(F)C=C=N  91.5 ± 0.4  +26.4 ± 0.4
CC(F)CC#N>>N#CCCCF  94.6 ± 0.5  +2.8 ± 0.4
CC(F)CC#N>>CC(C#N)CF  96.1 ± 0.4  +3.8 ± 0.4
CSCC(F)[SiH3]>>CSCC[SiH2]F  48.2 ± 0.4  -56.3 ± 0.4
CSCC(F)[SiH3]>>C=CF.CS[SiH3]  53.2 ± 0.4  +4.5 ± 0.4
CSCC(F)[SiH3]>>CS/C=C/[SiH3].F  56.6 ± 0.4  +5.0 ± 0.4
CSCC(F)[SiH3]>>CSCC=[SiH2].F  71.3 ± 0.4  +27.1 ± 0.4
CSCC(F)[SiH3]>>C=C(F)[SiH3].CS  74.5 ± 0.4  +19.3 ± 0.4
CSCC(F)[SiH3]>>FC1CSC[SiH2]1.[H][H]  78.2 ± 0.4  +10.2 ± 0.4
FCC(F)Cc1ccncc1>>F.F/C=C/Cc1ccncc1  66.9 ± 0.8  +14.9 ± 0.8
FCC(F)Cc1ccncc1>>F.F/C=C\Cc1ccncc1  69.0 ± 0.8  +14.2 ± 0.8
FCC(F)Cc1ccncc1>>C=C(F)Cc1ccncc1.F  70.0 ± 0.8  +10.8 ± 0.8
FCC(F)Cc1ccncc1>>FCC(F)CC1=C=CN=CC1  118.6 ± 0.8  +75.3 ± 0.8
CC(F)CCCO>>C=CCCCO.F  60.2 ± 0.5  +17.5 ± 0.5
CC(F)CCCO>>C/C=C\CCO.F  62.2 ± 0.5  +15.4 ± 0.5
CC(F)CCCO>>C=CCC(C)F.O  71.4 ± 0.5  +12.5 ± 0.5
CC(F)CCCO>>C=O.CCC(C)F  94.9 ± 0.5  +18.6 ± 0.5
CC(F)CCCO>>FC1CCCC1.O  99.0 ± 0.5  -2.4 ± 0.5
NC(F)Cc1ccc(Cl)cc1>>F.N=CCc1ccc(Cl)cc1  45.8 ± 0.8  +17.9 ± 0.8
NC(F)Cc1ccc(Cl)cc1>>C=C1C=CC(Cl)=CC1.N=CF  72.3 ± 0.8  +53.3 ± 0.8
NC(F)Cc1ccc(Cl)cc1>>F[C@H]1C[C@]2(C=CC(Cl)=CC2)N1  85.8 ± 2.1  +43.3 ± 0.8
NC(F)Cc1ccc(Cl)cc1>>Cc1ccc(Cl)cc1.N=CF  103.6 ± 0.8  +21.3 ± 0.8
CCCC(F)C1CC1>>CC/C=C/C1CC1.F  61.4 ± 0.6  +14.3 ± 0.6
CCCC(F)C1CC1>>CCCC=C1CC1.F  68.7 ± 0.6  +25.6 ± 0.6
CCCC(F)C1CC1>>C/C=C/C(F)CCC  71.4 ± 2.1  -6.4 ± 0.6
CCCC(F)C1CC1>>C=C(C)C(F)CCC  73.1 ± 2.1  -7.3 ± 0.6
CCCC(F)C1CC1>>CC/C=C(/F)CCC  76.8 ± 2.1  -6.9 ± 0.6
C#CCC(F)CC#CC>>C#C/C=C/F.C=C=CC  60.8 ± 0.6  +28.7 ± 0.6
C#CCC(F)CC#CC>>C#C/C=C/CC#CC.F  62.2 ± 0.6  +12.7 ± 0.6
N#Cc1ccc(CCF)cc1>>C=Cc1ccc(C#N)cc1.F  61.2 ± 0.8  +10.7 ± 0.8
COc1ccc(CC(F)B(O)O)cc1>>COc1ccc(/C=C/B(O)O)cc1.F  55.5 ± 1.0  +9.8 ± 1.0